Substituent effects on [R]CC#N with methyl vinyl ether (addition), calculated (electronic energies, gas phase; relative to separate molecules; closed-shell steps only; lowest routes found; machine-learned potential, ±0.7 kcal/mol)

R = oxiranyl: C=COC.N#CCC1CO1 → COCCN=C=CC1CO1

R,barrier / kcal/mol,reaction energy / kcal/mol
silyl,49.5,5.4
tert-butyl,55.4,12.2
hydroxy,50.7,13.0
methoxy,53.5,14.6
cyano,45.9,1.4
H,55.3,12.9
acetyl,45.3,1.7
dimethylphosphino,52.5,9.1
carboxy,46.5,1.8
chloromethyl,52.6,9.0
oxiranyl,50.5,8.7
vinyl,48.6,6.6